Calculated barriers (electronic energies, gas phase; relative to separate molecules; closed-shell steps only; machine-learned potential)

**C=CC1=NC(=O)C(CN)ON1**

| product | barrier (kcal/mol) | kind |
|---|---|---|
| C=CC1=N[OH+]C(CN)C([O-])=N1 | 56.4 ± 0.8 | [1,2] hydrogen shift |
| C=C[C@@H]1N2O[C@H](CN)C(=O)N12 | 67.2 ± 0.8 |  |
| C=CC1=NC([O-])=C(CN)O[NH2+]1 | 68.8 ± 0.8 | hydrogen shift |
| C=CC1=NOC(CN)C(O)=N1 | 73.6 ± 0.9 | [1,5] hydrogen shift |
| NCC1ON2CCC2=NC1=O | 75.5 ± 0.8 |  |

**C=CC(C)(C#CC)[SiH2]F**

| product | barrier (kcal/mol) | kind |
|---|---|---|
| CC#C/C(C)=C\C[SiH2]F | 34.1 ± 0.6 | [1,3] shift of a group |
| C=C=C1[C@@H](C)[C@@]1(C)[SiH2]F | 57.2 ± 0.6 |  |
| C=C=C1[C@@H](C)[C@]1(C)[SiH2]F | 59.7 ± 0.6 |  |
| C#C.CC=C=C(C)[SiH2]F | 70.5 ± 0.6 | loss of acetylene |

**CC1=N/C(=C(\C)O)C1**

| product | barrier (kcal/mol) | kind |
|---|---|---|
| C=C(C)N=C=C(C)O | 45.3 ± 0.6 | ring opening |
| CC([O-])=C=[N+]=C(C)C | 70.3 ± 0.6 |  |
| C/C(O)=C1/CC2CN12 | 71.3 ± 2.1 |  |
| C=C(C)C(C)(O)C#N | 93.1 ± 0.6 |  |

**N=CCOCS**

| product | barrier (kcal/mol) | kind |
|---|---|---|
| NC1COCS1 | 36.6 ± 0.5 |  |
| C=S.N=CCO | 43.0 ± 0.4 |  |
| C=CN.O=CS | 51.7 ± 0.4 |  |
| N/C=C/OCS | 69.1 ± 0.4 | [1,3] hydrogen shift |
| C=C=N.OCS | 84.9 ± 0.4 |  |

**O[C@@H]1[C@H](F)[C@@]12NS2**

| product | barrier (kcal/mol) | kind |
|---|---|---|
| O[C@H]1/C(=[NH+]/[S-])[C@H]1F | 41.6 ± 2.1 | ring opening |
| O=C[C@H](F)[C@@H]1NS1 | 43.7 ± 2.1 |  |
| OCC(F)C1=NS1 | 80.0 ± 0.5 |  |

**C=NC(OC)OCl**

| product | barrier (kcal/mol) | kind |
|---|---|---|
| C/N=C/OCl.C=O | 47.0 ± 0.5 | loss of formaldehyde |
| C/N=C\OCl.C=O | 48.5 ± 0.5 | loss of formaldehyde |
| C#[N+]C(O)OC.[Cl-] | 56.0 ± 2.1 | loss of chloride |

**N#C[C@@]12O[C@@H]1[SiH2]C2=O**

| product | barrier (kcal/mol) | kind |
|---|---|---|
| N#CC(=C=O)OC=[SiH2] | 39.0 ± 0.6 |  |
| N#CC(=C=O)C(=O)[SiH3] | 43.1 ± 2.1 |  |
| N#CC1=CO[SiH2]C1=O | 47.9 ± 2.1 |  |
| N#CC1=C[SiH2]C(=O)O1 | 50.8 ± 2.1 |  |
| N#CC(=C=O)C1O[SiH2]1 | 56.0 ± 2.1 |  |
| N#CC(=O)C[SiH]=C=O | 60.7 ± 0.6 |  |
| N#CC1(O)C=[SiH]C1=O | 60.9 ± 0.6 |  |

**N#CNC(O)S**

| product | barrier (kcal/mol) | kind |
|---|---|---|
| N=C=N.OC=S | 34.1 ± 0.4 |  |
| N=C=N.O=CS | 35.5 ± 0.4 |  |
| N#CNC=S.O | 38.4 ± 0.4 | loss of water |
| N#CNC=O.S | 38.6 ± 0.4 | loss of hydrogen sulfide |
| N#CN.OC=S | 45.1 ± 0.4 |  |
| N#CN.O=CS | 47.1 ± 0.4 |  |

**CCC(=S)C(NC)NC**

| product | barrier (kcal/mol) | kind |
|---|---|---|
| C=N[C@@H](NC)[C@@H](S)CC | 63.0 ± 0.7 |  |
| C/C=C(\S)C(NC)NC | 63.1 ± 0.6 | [1,3] hydrogen shift |

**CC(O)(Cl)N1OO1**

| product | barrier (kcal/mol) | kind |
|---|---|---|
| CC(O)(Cl)[N+](=O)[O-] | 20.1 ± 2.5 | ring opening |
| CC(=O)N(O)OCl | 36.7 ± 0.5 |  |
| CC1(O)OON1Cl | 38.0 ± 0.6 |  |
| CC(=O)N1OO1.Cl | 42.6 ± 0.5 | loss of hydrogen chloride |
| C=C(O)N1OO1.Cl | 52.7 ± 0.5 | loss of hydrogen chloride |

**C#CCCC(C)(C)N**

| product | barrier (kcal/mol) | kind |
|---|---|---|
| C#CCCC(=C)C.N | 73.1 ± 0.6 | loss of ammonia |
| CC1(C)CCC=CN1 | 79.8 ± 2.1 |  |
| C#CCC.CC(C)=N | 100.9 ± 0.6 |  |
| C#CCC.C=C(C)N | 103.3 ± 0.6 |  |
| C#CCCC(C)CN | 119.9 ± 0.6 |  |

**C=C(O)C1=CC1.ClC1=CCCC1**

| product | barrier (kcal/mol) | kind |
|---|---|---|
| OC1=C2C[C@@H]2[C@@]2(Cl)CCC[C@H]2C1 | 25.3 ± 0.8 | [4+2] cycloaddition |
| C=C(O)C1(C2(Cl)C=CCC2)CC1 | 26.5 ± 0.9 | addition |
| C=C(O)[C@@]12C[C@@H]1[C@H]1CCC[C@]12Cl | 26.9 ± 2.2 | [2+2] cycloaddition |
| C=C(O)C1(C2CCC=C2Cl)CC1 | 29.2 ± 0.8 | addition |
| C[C@@](O)(C1=CC1)[C@@]1(Cl)C=CCC1 | 40.6 ± 0.8 | addition |